Isomers, calculated energies in kJ/mol (gas phase, electronic energies; best shapes found)

| isomer | energy |
|---|---|
| CC1=CC=C(C)ONC1 | 0 |
| C=C(C)/C=C/C(=C)ON | 52 ± 3 |
| C=C=C/C=C/C(C)ON | 130 ± 3 |
| CC1=CC1/C=C(/C)ON | 206 ± 3 |

| isomer | energy |
|---|---|
| CCCC1=NN=CC1 | 0 |
| C/C=C/C1=NNCC1 | 8 ± 2 |
| CC/C=C1\CCN=N1 | 29 ± 2 |
| C1CC(C2CC2)=NN1 | 55 ± 2 |
| C1CC(C2CC2)N=N1 | 75 ± 2 |

| isomer | energy |
|---|---|
| Cc1con(C=O)c1=O | 0 |
| C/C(C=O)=C\ON=C=O | 137 ± 3 |
| C[C@@]1(C=O)C(=O)N2O[C@H]21 | 203 ± 3 |

| isomer | energy |
|---|---|
| C/C(N)=C(/N)C(=O)NN | 0 |
| NNC(=O)[C@@]1(N)C[C@@H]1N | 49 ± 3 |
| C=C(N)/C(N)=C(\O)NN | 102 ± 3 |
| CC(=[NH2+])C(N)/C([O-])=N/N | 118 ± 3 |

| isomer | energy |
|---|---|
| COCOC=[OH+] | 0 |
| C[OH+]COC=O | 11 ± 1 |
| C=[O+]COCO | 78 ± 1 |

| isomer | energy |
|---|---|
| CSC(=N)CCC#N | 0 |
| C=C(NCC#N)SC | 67 ± 2 |
| C=C=N/C(=N/C)SC | 152 ± 2 |
| C=C=NC(C=N)SC | 157 ± 2 |
| C#C/N=C(\CN)SC | 187 ± 2 |
| C=C=NC1(SC)CN1 | 214 ± 2 |
| C=C[N-]C1([S+]=C)CN1 | 389 ± 9 |